Calculated relative energies of isomers, kcal/mol (gas phase, electronic energies; best shapes found; machine-learned potential)

CC/C=C/N(C)C(=O)COC(F)(F)F  0.0
CN(CC1CC1)C(=O)COC(F)(F)F  10.6 ± 1.0
C[NH+](CC1CC1)/C([O-])=C/OC(F)(F)F  46.0 ± 1.0

---

C/C(F)=N/CCl  0.0
CC(F)/N=C/Cl  2.5 ± 0.4
C=NC(F)CCl  9.1 ± 0.4
C=NCC(F)Cl  12.7 ± 0.4
FC1CN1CCl  24.3 ± 0.4

---

CNCC(F)=C(C)C  0.0
CC(C)C1(F)CN1C  8.1 ± 0.6
CN[C@@H]1[C@H](F)C1(C)C  12.3 ± 0.6

---

O=S1(=O)CCC=C1C(F)F  0.0
C/C=C\C(C(F)F)=S(=O)=O  29.9 ± 0.7
O=S1(=O)[C@@H]2CC[C@@]21C(F)F  36.2 ± 0.7
O=S1(O)=C(C(F)F)C=CC1  39.5 ± 0.7
O=S1(O)=CCC=C1C(F)F  43.7 ± 0.7

---

C#CCN(C)C(C)=O  0.0
C=C=CO/C(C)=N/C  18.3 ± 0.6
C=C=CO/C(C)=N\C  21.5 ± 0.6
C#CCN(C)C(=C)O  24.0 ± 0.6
CN1C=C=CC1(C)O  38.1 ± 0.6

---

CC(=C=S)C(P)CCO[SiH3]  0.0
C[C@@]1([SiH3])C(=S)OCC[C@H]1P  1.9 ± 0.7
C[C@@]([SiH3])(C=S)[C@H](P)CC=O  12.9 ± 0.7
C[C@]1([SiH3])[C@H]2CCO[C@]1(S)P2  15.3 ± 0.7
C/C([SiH3])=C(\S)OCCC=P  25.1 ± 0.7